Lowest calculated barriers found (gas phase, no zero-point energy; relative to the pair in contact; products in contact; machine-learned potential)

**C[O-].FC(F)(F)Oc1ccccn1**
* CO.FC(F)(F)OC1=C=CC=C[N-]1, activation energy 6 ± 4 kJ/mol, ΔE = -7 ± 4 kJ/mol
* CO.FC(F)(F)Oc1ccc[c-]n1, activation energy 41 ± 4 kJ/mol, ΔE = 39 ± 4 kJ/mol

---

**C=Cc1ccccn1.C[O-]**
* C=CC1=C=CC=C[N-]1.CO, activation energy 32 ± 3 kJ/mol, ΔE = 30 ± 3 kJ/mol
* C=Cc1c[c-]ccn1.CO, activation energy 34 ± 3 kJ/mol, ΔE = 32 ± 3 kJ/mol
* C=CC1=CC(OC)C=C[N-]1, activation energy 46 ± 3 kJ/mol, ΔE = 11 ± 3 kJ/mol
* C=C=C1C=CC=C[N-]1.CO, activation energy 57 ± 3 kJ/mol, ΔE = 47 ± 3 kJ/mol

---

**C[O-].ClCc1ccccn1**
* CO.Cl/C=C1\C=CC=C[N-]1, activation energy 27 ± 3 kJ/mol, ΔE = -21 ± 3 kJ/mol
* CO.ClCC1=C=CC=C[N-]1, activation energy 28 ± 3 kJ/mol, ΔE = 23 ± 3 kJ/mol
* CO.ClCC1=CC=C=C[N-]1, activation energy 36 ± 3 kJ/mol, ΔE = 33 ± 3 kJ/mol

---

**C=[O+]C.Sc1ccccn1**
* SC1=CC=CC2COC[NH+]12, activation energy 139 ± 9 kJ/mol, ΔE = -62 ± 3 kJ/mol

---

**C=[O+]C.CC(C)(C)c1ccccn1**
* C=[O+]CC1(C(C)(C)C)CC=CC=N1, activation energy 114 ± 4 kJ/mol, ΔE = 83 ± 4 kJ/mol

---

**C=[O+]C.OCCc1ccccn1**
* C[O+]1C[C@]2(CCO)C=C[C@H]1C=N2, activation energy 87 ± 4 kJ/mol, ΔE = 61 ± 4 kJ/mol
* C/[O+]=C\C1C=CCN=C1CCO, activation energy 144 ± 4 kJ/mol, ΔE = 18 ± 4 kJ/mol

---

**C=[O+]C.CS(=O)c1ccccn1**
* C=O.CO[S+](C)c1ccccn1, activation energy 22 ± 4 kJ/mol, ΔE = -90 ± 4 kJ/mol
* COC1C2C=CN=C([S+](C)O)C21, activation energy 141 ± 4 kJ/mol, ΔE = -17 ± 4 kJ/mol

---

**C=[O+]C.FC(F)(F)c1ccccn1**
* C=O.C[n+]1ccccc1C(F)(F)F, activation energy 195 ± 4 kJ/mol, ΔE = -110 ± 4 kJ/mol

---

**C=Cc1ccccn1.C=[O+]C**
* C=Cc1cccc[n+]1C.C=O, activation energy 163 ± 3 kJ/mol, ΔE = -167 ± 3 kJ/mol

---

**C#CCc1ccccn1.C=[O+]C**
* C#CCc1cccc[n+]1C.C=O, activation energy 174 ± 4 kJ/mol, ΔE = -154 ± 4 kJ/mol

---

**O=N[O-].Oc1ccccn1**
* O=N[C@H]1C=C[C@@H]([O-])N=C1O, activation energy 211 ± 3 kJ/mol, ΔE = 182 ± 3 kJ/mol
* N=C/C=C\C=C(/[O-])ON=O, activation energy 360 ± 3 kJ/mol, ΔE = 98 ± 3 kJ/mol
* N#C/C=C\C=[C-]\O.O=NO, activation energy 405 ± 3 kJ/mol, ΔE = 288 ± 3 kJ/mol

---

**C[C+](C)C.OB(O)c1ccccn1**
* CC(C)Cc1cccc[n+]1B(O)O, activation energy 83 ± 4 kJ/mol, ΔE = -251 ± 4 kJ/mol